Lowest calculated barriers found (gas phase, electronic energies; products apart; from a machine-learned potential)

reaction, barrier, reaction energy (kJ/mol)
CC[C@]1(F)[C@@H]2NO[C@@H]2[C@]1(Cl)Br>>CC[C@](F)(C=N)[C@@](Cl)(Br)C=O,146 ± 9,-232 ± 3
CC[C@]1(F)[C@@H]2NO[C@@H]2[C@]1(Cl)Br>>C/C=C1\[C@@H]2NO[C@@H]2[C@]1(Cl)Br.F,281 ± 3,62 ± 3
CC[C@]1(F)[C@@H]2NO[C@@H]2[C@]1(Cl)Br>>CC[C@]1(F)[C@@H]2[NH2+]O[C-]2[C@]1(Cl)Br,401 ± 3,293 ± 3
C/C=N\[C@H](F)[C@H](Cl)CC>>C=C/N=C/C(Cl)CC.F,230 ± 3,53 ± 3
C/C=N\[C@H](F)[C@H](Cl)CC>>C=C/N=C\C(Cl)CC.F,240 ± 3,70 ± 3
C/C=N\[C@H](F)[C@H](Cl)CC>>C/C=N\C(F)/C=C/C.Cl,248 ± 3,82 ± 3
C/C=N\[C@H](F)[C@H](Cl)CC>>C/C=C\Cl.CC/N=C\F,259 ± 3,90 ± 3
C/C=N\[C@H](F)[C@H](Cl)CC>>C/C=C\C(F)/N=C\C.Cl,260 ± 3,90 ± 3
C/C=N\[C@H](F)[C@H](Cl)CC>>C/C=C/Cl.CC/N=C\F,261 ± 3,92 ± 3
C/C=N\[C@H](F)[C@H](Cl)CC>>C/C=N\C(F)=C\CC.Cl,269 ± 3,71 ± 3
C/C=N\[C@H](F)[C@H](Cl)CC>>C=C/N=C/F.CCCCl,312 ± 3,88 ± 3
C/C=N\[C@H](F)[C@H](Cl)CC>>C=C/N=C\F.CCCCl,346 ± 3,84 ± 3
O=C[SiH]1CN1>>C=[NH+]/[SiH]=C\[O-],117 ± 1,35 ± 2
O=C[SiH]1CN1>>O=C[NH+]1C[SiH-]1,121 ± 1,7 ± 2
O=C[SiH]1CN1>>C1[NH+]=[Si-]1.C=O,221 ± 2,84 ± 1
O=C[SiH]1CN1>>OC1C[NH+]=[Si-]1,224 ± 2,-37 ± 1